Computed activation energies (gas phase, electronic energies; relative to separate molecules; closed-shell steps only; from a machine-learned potential)

{"reactant": "CNC1=COCN1", "reactions_kcal_mol": [{"product": "CNC1=[NH+][CH-]OC1", "barrier": 66, "error": 1, "type": "hydrogen shift"}, {"product": "C=N/C(=C\\O)NC", "barrier": 68, "error": 1}, {"product": "CNC1=NCOC1", "barrier": 76, "error": 1}, {"product": "C=NC(C=O)NC", "barrier": 77, "error": 1}]}
{"reactant": "CC(C)=C=C(C)[SiH2]C=O", "reactions_kcal_mol": [{"product": "C=C1[SiH2]C(O)C1=C(C)C", "barrier": 55, "error": 1}, {"product": "C=C(C)C#CC.O=C[SiH3]", "barrier": 70, "error": 1}]}
{"reactant": "OC1CNC(Cl)=C=N1", "reactions_kcal_mol": [{"product": "N#CC(Cl)NCC=O", "barrier": 22, "error": 1}, {"product": "Cl.OC1CN=C=C=N1", "barrier": 63, "error": 1, "type": "loss of hydrogen chloride"}, {"product": "ClC1=C=NC=CN1.O", "barrier": 64, "error": 1, "type": "loss of water"}]}
{"reactant": "CC#C/N=C(/C)OCCO", "reactions_kcal_mol": [{"product": "CC(=O)N=C=C(C)CCO", "barrier": 54, "error": 1, "type": "[1,5] shift of a group"}]}
{"reactant": "C=C(C)C(C)(Cl)C(=O)S", "reactions_kcal_mol": [{"product": "C=C(C)C(C)(Cl)C(O)=S", "barrier": 34, "error": 1, "type": "[1,3] hydrogen shift"}, {"product": "CC(C)=C(C)Cl.O=C=S", "barrier": 34, "error": 1}, {"product": "C=C(C)C(C)Cl.O=C=S", "barrier": 70, "error": 1}, {"product": "CC1=C[C@](O)(S)[C@@]1(C)Cl", "barrier": 86, "error": 1}]}
{"reactant": "CCSNC(C)CC", "reactions_kcal_mol": [{"product": "CCC(C)=N.CCS", "barrier": 78, "error": 1}, {"product": "C.CC/C=N/SCC", "barrier": 88, "error": 2, "type": "loss of methane"}, {"product": "C/C=N\\SCC.CC", "barrier": 102, "error": 1, "type": "loss of ethane"}, {"product": "C.CC/C=N\\SCC", "barrier": 102, "error": 1, "type": "loss of methane"}]}
{"reactant": "O=CC#C/C(Cl)=C\\O", "reactions_kcal_mol": [{"product": "O=CC=C=C(Cl)C=O", "barrier": 38, "error": 1, "type": "[1,5] hydrogen shift"}, {"product": "C#C/C(Cl)=C\\O.[C-]#[O+]", "barrier": 69, "error": 1, "type": "loss of carbon monoxide"}]}
{"reactant": "COC(C)([SiH3])CO", "reactions_kcal_mol": [{"product": "CO[SiH2]C(C)CO", "barrier": 55, "error": 1}, {"product": "C=O.CC([SiH3])CO", "barrier": 75, "error": 1, "type": "loss of formaldehyde"}, {"product": "C=O.COC(C)[SiH3]", "barrier": 99, "error": 1, "type": "loss of formaldehyde"}]}
{"reactant": "CCNC(=N)S/C=N/C", "reactions_kcal_mol": [{"product": "CCNC#N.CNC=S", "barrier": 23, "error": 1}, {"product": "C/N=C/SC(=N)N.C=C", "barrier": 62, "error": 1, "type": "loss of ethylene"}]}
{"reactant": "N#CCC1=CNO1.NC(F)OC=O", "reactions_kcal_mol": [{"product": "N=C=CC1=CNO1.NC(F)OC=O", "barrier": 63, "error": 1, "type": "hydrogen shift, carried by another molecule"}]}
{"reactant": "COC(C)C1=CON(C)C1", "reactions_kcal_mol": [{"product": "CO[C@H](C)[C@]1(C=O)CN1C", "barrier": 35, "error": 2, "type": "[1,3] shift of a group"}]}
{"reactant": "CC=C=C(N)C(CC)OC", "reactions_kcal_mol": [{"product": "C/C=C\\C(N)=C\\CC.C=O", "barrier": 47, "error": 1, "type": "loss of formaldehyde"}, {"product": "C/C=C\\C(=N)C(CC)OC", "barrier": 55, "error": 1, "type": "[1,3] hydrogen shift"}, {"product": "C=C/[C-]=C(\\[NH3+])C(CC)OC", "barrier": 64, "error": 1, "type": "[1,5] hydrogen shift"}, {"product": "C/C=C1/COC(CC)[C-]1[NH3+]", "barrier": 81, "error": 1}, {"product": "CC=C=C=N.CCCOC", "barrier": 82, "error": 2}]}